[1,3] shift of a group, calculated (gas phase, no zero-point energy; closed-shell steps only)

reaction energy, barrier in kcal/mol
- O=CC(Cl)C[O-] → O=COC[CH-]Cl: 12 ± 1, 22 ± 1
- C=C(C)C(Cl)(C=C=O)CF → C=C(C)/C(=C/C(=O)Cl)CF: -13 ± 1, 31 ± 1
- Cl[C@]12COC[C@@H]1C=CC=C2Br → Cl[C@H]1C=C[C@H]2COCC2=C1Br: -2 ± 1, 35 ± 1
- NC(P)C(F)(F)N=O → [NH2+]=CC(F)(F)N([O-])P: 22 ± 2, 37 ± 1
- C=C=NC#CSCN → C=C=NC(=C=S)CN: -15 ± 1, 38 ± 1
- CCOC(C)OC#CS → CCOC(C)C(S)=C=O: -33 ± 1, 39 ± 1
- C#CC(O)(Cl)CC → CCC(O)=C=CCl: -1 ± 1, 43 ± 1
- [O-]CC(Cl)c1ccccc1 → Cl[CH-]COc1ccccc1: 29 ± 1, 44 ± 1
- N#CC(Cl)C[O-] → N#C[CH-]COCl: 38 ± 1, 45 ± 2
- C/C(=C\NO)COCC(C)O → C[C@H](O)COC[C@@](C)(O)C=N: -39 ± 1, 49 ± 2
- C/C=C(C)/C=C(\F)OC → C/C=C(\C)C(C)C(=O)F: -32 ± 1, 50 ± 2
- C=C1NCNC1F → FCC1=CNCN1: 8 ± 1, 54 ± 1
- C/N=C(\N)OC(C)C → CC(C)N(C)C(N)=O: -17 ± 1, 54 ± 1
- C=C1[C@H](CCCC)O[C@]1(C)F → CCCCC1OC(C)=C1CF: 9 ± 1, 57 ± 1
- CCC(=S)O/C(C)=C\Cl → CCC(=S)C(Cl)C(C)=O: -8 ± 1, 60 ± 1
- C=C(C)C(C)C(C)=O → C/C=C(/C)CC(C)=O: 0 ± 1, 62 ± 1
- C=C=C(CF)N(C)C → C=C(F)C(=C)N(C)C: -17 ± 1, 64 ± 1
- C[C@H](O)C#C[C@H](C)O → CC=C=C(O)C(C)O: -4 ± 1, 66 ± 1
- CC(=O)C#CCl → CC(Cl)=C=C=O: -9 ± 1, 83 ± 2
- C=C1OC(C)CC1(C)C → CC1CC(=O)C(C)(C)C1: -16 ± 1, 84 ± 2